Lowest calculated barriers found (gas phase, no zero-point energy; products apart; from a machine-learned potential, ±0.03 eV)

{
  "reactant": "C=C1N(C)CSC1(N)O",
  "reactions_ev": [
    {
      "product": "C=C(C(N)=O)N(C)CS",
      "barrier": 1.11,
      "reaction_energy": -0.36
    },
    {
      "product": "C=C(C(=N)O)N(C)CS",
      "barrier": 1.51,
      "reaction_energy": 0.18
    },
    {
      "product": "C=C1C(=O)SCN1C.N",
      "barrier": 1.63,
      "reaction_energy": -0.06,
      "type": "loss of ammonia"
    },
    {
      "product": "C=C1C(=N)SCN1C.O",
      "barrier": 2.25,
      "reaction_energy": 0.27,
      "type": "loss of water"
    }
  ]
}